Computed reactions, easiest found (gas phase, electronic energies; reactants and products apart)

O=C1NCCCCO1

| product | barrier (kcal/mol) | reaction energy (kcal/mol) | kind |
|---|---|---|---|
| OC1=NCCCCO1 | 46.7 ± 0.6 | 15.1 ± 0.6 | [1,3] hydrogen shift |
| O=C=NCCCCO | 63.8 ± 0.6 | 12.8 ± 0.6 |  |
| C=CCCNC(=O)O | 67.3 ± 0.6 | 0.9 ± 0.6 |  |
| O[C@@]12NCCC[C@@H]1O2 | 80.3 ± 0.6 | 28.4 ± 0.6 |  |
| C=CCCOC(=N)O | 80.8 ± 0.6 | 24.8 ± 0.6 |  |
| CC1CCNC(=O)O1 | 81.0 ± 0.6 | -6.7 ± 0.6 |  |
| O=CCCCNC=O | 83.3 ± 0.6 | 9.6 ± 0.6 |  |
| C=NC(=O)OCCC | 110.6 ± 0.6 | 18.5 ± 0.6 |  |

CN(OCF)C(C)(N)O

| product | barrier (kcal/mol) | reaction energy (kcal/mol) | kind |
|---|---|---|---|
| CC(=O)N(C)OCF.N | 35.5 ± 0.6 | 0.3 ± 0.6 | loss of ammonia |
| C=NC(C)(N)O.OCF | 54.6 ± 0.6 | -14.6 ± 0.6 |  |
| CC(=N)O.CNOCF | 55.7 ± 0.6 | 10.5 ± 0.6 |  |

NCC(=S)CO

| product | barrier (kcal/mol) | reaction energy (kcal/mol) | kind |
|---|---|---|---|
| OCC1(S)CN1 | 44.7 ± 0.4 | 14.1 ± 0.4 |  |
| NC/C(S)=C\O | 45.6 ± 0.4 | -4.0 ± 0.4 |  |
| N/C=C(/S)CO | 54.2 ± 0.4 | -0.7 ± 0.4 | [1,3] hydrogen shift |
| NC1(CO)CS1 | 54.7 ± 0.5 | -4.0 ± 0.4 |  |
| C=C(CN)SO | 71.0 ± 0.5 | 10.7 ± 0.4 | [1,3] shift of a group |
| C=N.OCC=S | 71.1 ± 2.0 | 25.5 ± 0.4 |  |
| NCC(=S)C=O.[H][H] | 95.9 ± 0.4 | 26.1 ± 0.4 | loss of hydrogen |

C=C=C=NCS.SC1=CNO1

| product | barrier (kcal/mol) | reaction energy (kcal/mol) | kind |
|---|---|---|---|
| C=C/C(=N/CS)C1NOC1=S | 4.4 ± 0.8 | -65.0 ± 0.8 | addition |

O=CP1NC=CCN1

| product | barrier (kcal/mol) | reaction energy (kcal/mol) | kind |
|---|---|---|---|
| O[C@@H]1[C@@H]2C=NP1NC2 | 45.0 ± 0.7 | -1.9 ± 0.6 |  |
| O[C@@H]1[C@@H]2C=CNP1N2 | 47.5 ± 0.6 | 2.4 ± 0.6 |  |
| C1=CNP2(=[NH+][CH-]1)CO2 | 47.6 ± 0.6 | 17.2 ± 0.6 |  |
| O=C1C2CNP1NC2 | 48.3 ± 0.6 | -9.3 ± 0.6 |  |
| OC1N2CC=CNP12 | 57.4 ± 0.6 | 15.2 ± 0.6 |  |
| OC1N2C=CCNP12 | 58.5 ± 0.6 | 20.4 ± 0.6 |  |
| [O-]C=P1=NCCC=[NH+]1 | 63.3 ± 0.6 | 33.7 ± 0.6 | hydrogen shift |

BC(=C=O)C#CC

| product | barrier (kcal/mol) | reaction energy (kcal/mol) | kind |
|---|---|---|---|
| B=C(C#CC)C=O | 34.7 ± 0.5 | 28.9 ± 0.5 | [1,3] hydrogen shift |
| CC1[BH-]2C(C#[O+])=C21 | 49.5 ± 0.5 | 41.6 ± 0.5 |  |
| BC1=C(O)C1=C=C | 76.2 ± 0.5 | 54.2 ± 0.5 |  |
| BC#CC=C.[C-]#[O+] | 80.0 ± 0.5 | 10.6 ± 0.5 | loss of carbon monoxide |
| BC(=C=C=C)C=O | 82.1 ± 0.5 | 22.6 ± 0.5 | [1,5] hydrogen shift |